Addition: 6 computed examples (gas phase, electronic energies; relative to separate molecules; closed-shell steps only; machine-learned potential)

(barrier, reaction energy; kcal/mol)
B.CC(C)c1ccco1 | BC1C=C(C(C)C)OC1 | 0 ± 1 | -12 ± 1
Cl.ClCc1ccco1 | ClC[C@@H]1C=C[C@@H](Cl)O1 | 33 ± 1 | -1 ± 1
BO.O=CC1CCC1 | BOC(O)C1CCC1 | 37 ± 1 | -11 ± 1
C=CC=C.N#CCC=O | C=CCCN=C=CC=O | 43 ± 1 | 1 ± 1
O=[N+]([O-])O.O=[N+]([O-])c1ccco1 | O=[N+](O)OC1C=CC(=[N+]([O-])[O-])O1 | 46 ± 2 | 44 ± 2
C=Cc1ccco1.NO | C=CC1=CCC(NO)O1 | 60 ± 1 | -8 ± 1